Computed reactions and barriers (electronic energies, gas phase; relative to separate molecules; products apart, ions in contact; closed-shell steps only; machine-learned potential)

F/C=C(\Br)C[CH3:1].O/C=C1\O[C:2]1 → O/C=C1\O[CH:2]1[CH2:1]C/C(Br)=C/F (addition): broken C1–H3; formed C1–C2, H3–C2; barrier 112 ± 3 kJ/mol, reaction energy -266 ± 3 kJ/mol

CC/[C:1](Br)=[CH:2]/F.[C]1O/C1=C\[OH:3] → CC[C@@H:1](Br)[C@H:2](F)[O:3]/C=C1/[C]O1 (addition): broken O3–H4; formed C1–H4, C2–O3; barrier 218 ± 3 kJ/mol, reaction energy -96 ± 3 kJ/mol

* * *

CC1NN[CH2:1]1.OC1[CH:2]=CC=[N:3]1 → C[C@H]1NN[C@@H:1]1[C@H:2]1C=C[NH:3][C@H]1O (addition): broken C1–H4; formed C1–C2, H4–N3; barrier 238 ± 3 kJ/mol, reaction energy -103 ± 3 kJ/mol

* * *

CC(C)C(=O)[C:3](C(=[CH2:1])[OH:2])=[S:4] → CC(C)C(=O)[C:3]1([SH:4])C(=[O:2])[CH2:1]1 (rearrangement): broken O2–H5; formed C1–C3, S4–H5; barrier 151 ± 3 kJ/mol, reaction energy +81 ± 3 kJ/mol

C=C(C(=S)[C:2](C(C)C)=[O:3])[OH:1] → C=C1C(=S)[C:2](C(C)C)([OH:3])[O:1]1 (rearrangement): broken O1–H4; formed O1–C2, O3–H4; barrier 208 ± 3 kJ/mol, reaction energy +66 ± 3 kJ/mol

CC(C)[C:3](C(=S)C(=[CH2:1])[OH:2])=[O:4] → CC(C)[C:3]1([OH:4])C(=S)C(=[O:2])[CH2:1]1 (rearrangement): broken O2–H5; formed C1–C3, O4–H5; barrier 210 ± 3 kJ/mol, reaction energy +49 ± 3 kJ/mol

C=[C:1]([OH:2])[C:3](=S)C(C(C)C)=[O:4] → C=[C:1]=[O:2].CC(C)C(=[C:3]=S)[OH:4] (loss of ketene): broken C1–C3, O2–H5; formed O4–H5; barrier 232 ± 3 kJ/mol, reaction energy +175 ± 3 kJ/mol

C=C(O)C(=[S:1])[C:2](=O)[CH:3](C)[CH3:4] → C=C(O)C([SH:1])=[C:2]=O.C[CH:3]=[CH2:4] (loss of propene): broken C2–C3, C4–H5; formed S1–H5; barrier 239 ± 3 kJ/mol, reaction energy +145 ± 3 kJ/mol

C=C(O)C(=S)C(=[O:1])[CH:2](C)C → C=C(O)C(=S)C([OH:1])=[C:2](C)C ([1,3] hydrogen shift): broken C2–H3; formed O1–H3; barrier 318 ± 3 kJ/mol, reaction energy +43 ± 3 kJ/mol

* * *

CCCC[S:1][CH2:2][NH2:3] → CCCC[SH:1].[CH2:2]=[NH:3] (fragmentation): broken S1–C2, N3–H4; formed S1–H4; barrier 212 ± 2 kJ/mol, reaction energy +92 ± 2 kJ/mol

CCC[CH2:1][S:2][CH2:3]N → CCC[CH:1]=[S:2].N[CH3:3] (loss of methylamine): broken C1–H4, S2–C3; formed C3–H4; barrier 249 ± 2 kJ/mol, reaction energy +97 ± 2 kJ/mol

CCC[CH2:1][S:2]C[NH2:3] → CCC[CH2:1][NH2+:3]C[S-:2] ([1,3] shift of a group): broken C1–S2; formed C1–N3; barrier 294 ± 2 kJ/mol, reaction energy +103 ± 2 kJ/mol

CC[CH2:1][CH2:2][S:3]CN → CC[CH:1]=[CH2:2].NC[SH:3] (fragmentation): broken C1–H4, C2–S3; formed S3–H4; barrier 298 ± 2 kJ/mol, reaction energy +96 ± 2 kJ/mol

* * *

CC(C)([C:2]#[CH:1])/[C:3](C)=C/[CH3:4] → CC1(C)[C:2](=[CH2:1])[C:3]1(C)C=[CH2:4] (rearrangement): broken C4–H5; formed C1–H5, C2–C3; barrier 222 ± 2 kJ/mol, reaction energy +15 ± 2 kJ/mol

C/C(C(C)(C)[C:2]#[CH:1])=[CH:3]\C → CC1=[C:3](C)[C:2](=[CH2:1])C1(C)C (rearrangement): broken C3–H4; formed C1–H4, C2–C3; barrier 357 ± 2 kJ/mol, reaction energy -69 ± 2 kJ/mol

* * *

CC/C=C/N=C(\C)[CH:1]([NH2:2])[OH:3] → CC/C=C/N=C(\C)[CH:1]=[O:3].[NH3:2] (loss of ammonia): broken C1–N2, O3–H4; formed N2–H4; barrier 171 ± 3 kJ/mol, reaction energy +49 ± 3 kJ/mol

CC/[CH:1]=C/N=[C:2](\C)C(N)O → CC[C@H:1]1C=N[C@:2]1(C)[C@@H](N)O (ring closure (ring of 4)): formed C1–C2; barrier 203 ± 3 kJ/mol, reaction energy +38 ± 3 kJ/mol

CC/C=C/N=C(\C)[CH:1]([NH2:2])[OH:3] → CC/C=C/N=C(\C)[CH:1]=[NH:2].[OH2:3] (loss of water): broken C1–O3, N2–H4; formed O3–H4; barrier 235 ± 3 kJ/mol, reaction energy +55 ± 3 kJ/mol

C/[C:3](=N\C=[CH:2]\C[CH3:1])C(N)O → C[C@H:3](/N=C/[CH:2]1C[CH2:1]1)[C@@H](N)O (rearrangement): broken C1–H4; formed C1–C2, C3–H4; barrier 413 ± 3 kJ/mol, reaction energy +42 ± 3 kJ/mol

* * *

CC(C)CC[C:2](=[CH2:1])[PH2:3] → CC(C)CC[CH:2]1[CH2:1][PH:3]1 (rearrangement): broken P3–H4; formed C1–P3, C2–H4; barrier 228 ± 9 kJ/mol, reaction energy -15 ± 2 kJ/mol

CC(C)CCC(=[CH2:1])[PH2:2] → CC(C)CCC([CH3:1])=[PH:2] ([1,3] hydrogen shift): broken P2–H3; formed C1–H3; barrier 281 ± 2 kJ/mol, reaction energy -14 ± 2 kJ/mol

C=[C:1](C[CH2:3]C(C)C)[PH2:2] → C=[C:1]1C[CH:3]1C(C)C.[PH3:2] (fragmentation): broken C1–P2, C3–H4; formed C1–C3, P2–H4; barrier 434 ± 9 kJ/mol, reaction energy +169 ± 2 kJ/mol

* * *

CC([SH+:1]CB(O)O)=[O:2] → C/C(=[S+:1]\CB(O)O)[OH:2] ([1,3] hydrogen shift): broken S1–H3; formed H3–O2; barrier 137 ± 2 kJ/mol, reaction energy -33 ± 2 kJ/mol

O=[C:3]([SH+:1]CB(O)O)[CH3:2] → O=[C:3]=[S+:1]CB(O)O.[CH4:2] (loss of methane): broken S1–H4, C2–C3; formed H4–C2; barrier 316 ± 2 kJ/mol, reaction energy +63 ± 2 kJ/mol

OB(O)C[SH+]C([CH3:1])=[O:2] → OB(O)C[SH+]C(=[CH2:1])[OH:2] ([1,3] hydrogen shift): broken C1–H3; formed O2–H3; barrier 340 ± 2 kJ/mol, reaction energy +51 ± 2 kJ/mol

CC(=O)[SH+][CH2:1][B:2](O)[OH:3] → CC(=O)[SH+][CH3:1].O[B:2]=[O:3] (fragmentation): broken C1–B2, O3–H4; formed C1–H4; barrier 344 ± 2 kJ/mol, reaction energy +70 ± 2 kJ/mol